Easiest reactions found, calculated (gas phase, electronic energies; products apart; closed-shell steps only)

# CCC(C)C(=N)CSC
* C=C(N)C(C)CC.C=S, Ea = 45.8 ± 0.6 kcal/mol   ΔE = 29.9 ± 0.6 kcal/mol
* CCC(C)C#N.[CH2-][SH+]C, Ea = 65.6 ± 0.6 kcal/mol   ΔE = 63.5 ± 0.6 kcal/mol
# O=C1COC1CO
* C=O.OC1=COC1, Ea = 47.8 ± 0.3 kcal/mol   ΔE = 41.9 ± 0.3 kcal/mol  (loss of formaldehyde)
* C=COCC(=O)O, Ea = 60.1 ± 0.3 kcal/mol   ΔE = -22.3 ± 0.3 kcal/mol
* O=CCO/C=C\O, Ea = 67.3 ± 0.3 kcal/mol   ΔE = 1.9 ± 0.3 kcal/mol
* O=CCOCC=O, Ea = 68.1 ± 0.4 kcal/mol   ΔE = -2.7 ± 0.3 kcal/mol
* C=C1OCC1=O.O, Ea = 68.4 ± 0.3 kcal/mol   ΔE = 8.1 ± 0.3 kcal/mol  (loss of water)
* O=C[C@@H]1O[C@H]1CO, Ea = 72.9 ± 0.3 kcal/mol   ΔE = 3.8 ± 0.3 kcal/mol
* OCC1=C(O)CO1, Ea = 81.8 ± 0.3 kcal/mol   ΔE = 18.8 ± 0.3 kcal/mol
# NC1=CCCC=C1F
* NC1=C(F)C=CCC1, Ea = 45.2 ± 0.6 kcal/mol   ΔE = -1.4 ± 0.6 kcal/mol  ([1,5] hydrogen shift)
* C=C/C(N)=C(/F)C=C, Ea = 47.1 ± 0.6 kcal/mol   ΔE = 15.7 ± 0.6 kcal/mol  (ring opening)
* NC1=C(F)CCC=C1, Ea = 47.7 ± 0.6 kcal/mol   ΔE = -0.5 ± 0.6 kcal/mol  ([1,5] hydrogen shift)
* N=C1CCCC=C1F, Ea = 68.7 ± 0.6 kcal/mol   ΔE = -5.3 ± 0.6 kcal/mol  ([1,3] hydrogen shift)
* NC1=C(F)[C@@H]2C[C@@H]2C1, Ea = 70.5 ± 0.6 kcal/mol   ΔE = 12.7 ± 0.6 kcal/mol
* N[C@@]12C=CC[C@@H]1[C@H]2F, Ea = 75.7 ± 0.6 kcal/mol   ΔE = 18.4 ± 0.6 kcal/mol
* N[C@@H]1[C@H]2CC=C[C@@]12F, Ea = 81.1 ± 0.6 kcal/mol   ΔE = 19.7 ± 0.6 kcal/mol
* F.NC1=CCCC#C1, Ea = 94.6 ± 0.6 kcal/mol   ΔE = 66.7 ± 0.6 kcal/mol  (loss of hydrogen fluoride)
* N=C1[C@@H]2CCC[C@]12F, Ea = 109.2 ± 0.6 kcal/mol   ΔE = 26.0 ± 0.6 kcal/mol
# Cc1c[nH]sc1=O
* CC1(C=N)SC1=O, Ea = 56.1 ± 2.1 kcal/mol   ΔE = 20.8 ± 0.5 kcal/mol  ([1,3] shift of a group)
* CC1=C([O-])[S+]=NC1, Ea = 56.4 ± 0.5 kcal/mol   ΔE = 43.7 ± 2.1 kcal/mol  ([1,2] hydrogen shift)
* Cc1cn[sH+]c1[O-], Ea = 57.4 ± 0.5 kcal/mol   ΔE = 33.7 ± 0.5 kcal/mol  ([1,2] hydrogen shift)
* C/C(C=N)=C1\OS1, Ea = 59.3 ± 0.5 kcal/mol   ΔE = 59.0 ± 0.5 kcal/mol  ([1,5] shift of a group)
* C/C(C#[O+])=C/N[S-], Ea = 69.3 ± 2.1 kcal/mol   ΔE = 40.1 ± 0.5 kcal/mol  (ring opening)